Isomers, calculated energies in kJ/mol (electronic energies, gas phase; best shapes found; ±3 kJ/mol)

C#C/C(C(=O)F)=C(/Br)N=C  0
O=C(F)C1=C=CCN=C1Br  7
O=C(F)C1=C(Br)N2CC=C12  125

C=C/C(C)=C(/Cl)C(=C)[SiH3]  0
C=C1C(C)=C(Cl)C1(C)[SiH3]  11
C#C/C(C)=C(/Cl)C(C)[SiH3]  52
C=C=C(C)/C(Cl)=C(\C)[SiH3]  52
C=C([SiH3])[C@@]1(Cl)C(=C)[C@@H]1C  90
C=C([SiH3])C1(Cl)C(C)=C1C  92